Isomers by computed energy, kcal/mol (electronic energies, gas phase; best shapes found)

C[C@@H]1NCN(C)[Si@H]1C  0.0
C=C[SiH](C)N(C)CN  7.7 ± 0.6
C/N=C/NC(C)[SiH2]C  17.9 ± 0.6

O=CC1CCOC1  0.0
C=C1CCOC1O  1.9 ± 0.3
C=C(C=O)CCO  3.2 ± 0.3
O/C=C1\CCOC1  7.8 ± 0.3
CC1(C=O)CCO1  13.6 ± 0.3

CC1CN=C1/C=C\F  0.0
C=C/C(=C\CF)N=C  2.2 ± 0.6
C=NC(/C=C\F)=C/C  2.4 ± 0.6
C=CC(/C=C\F)=N\C  4.2 ± 0.6

C=C(CC)C(=C)SC  0.0
CCC1=C(SC)CC1  4.9 ± 0.6
CC[C@@]12C[C@H]1[C@@H]2SC  25.8 ± 0.6

COC(=O)/C=C/CNC(C)=O  0.0
CC(=N)OC1CCCOC1=O  2.4 ± 0.8
C=CC(OC(C)=N)C(=O)OC  18.5 ± 0.8
C=C[C@@H]1OC(=C)N[C@@]1(O)OC  37.7 ± 0.8
C=C/C(OC(C)=[NH2+])=C(/[O-])OC  50.8 ± 0.8

C=C(F)C1=C(O)C/C(=N/C)O1  0.0
C=C(F)C(=O)/C(O)=C\C=N/C  13.3 ± 0.8
C=C(F)C1(C)ON=CC=C1O  29.4 ± 0.8
C=C(F)C1=C(O)C=CN(C)O1  44.0 ± 0.8